Isomers by computed energy, kJ/mol (gas phase, no zero-point energy; best shapes found; machine-learned potential, ±2 kJ/mol)

BOC1=C[C@@H](C)[C@H](C)C1 < BC1=C(O)C[C@@H](C)[C@@H]1C < C[C@@H]1CBC(=O)C[C@H]1C < B[C@H]1C(=O)C[C@@H](C)[C@@H]1C < BC(=C=O)C(C)C(C)C < C[C@@H]1[C@H](C#[O+])[BH2-]C[C@H]1C < B/C=C(\C)C(C)CC=O < BC[C@@H](C)[C@H](C)C=C=O < C[C@H]1[C@H](C)C[C@]2(O)B[C@H]12
0, 72, 75, 81, 95, 148, 154, 182, 219

C=NC(C)NC(C)=O < C=CNNCC(C)=O < CC(=O)CN1NC1C < C[CH-]/[NH+]=N\CC(C)=O < C[C@H]1N2C[C@](C)(O)N12
0, 171, 178, 212, 226

CC(C)=CC(=O)Cl < C=C(C)CC(=O)Cl < C=C1COC(Cl)C1 < C=C(C)C(Cl)C=O < C=C(C)/C=C(/O)Cl < C=C1CC(O)(Cl)C1
0, 15, 60, 69, 89, 109

N=C1CO[SiH](O)C1 < N=C(C=O)C[SiH2]O < N=C1C[SiH2]OC1O < N[C@]1(C=O)C[Si@H]1O
0, 150, 163, 213

O=C1C=CC=C2CN12 < O=C=C/C=C\C1=NC1 < O=C[C@H]1C=C[C@@]12C=N2 < O=C=CC/C=C1C=N\1
0, 69, 152, 160

COc1ccc(CC(=O)Cl)cc1 < COc1ccc(C(Cl)C=O)cc1 < COc1ccc(/C=C(/O)Cl)cc1
0, 54, 75